Calculated reaction path (gas phase, electronic energies; ±0.7 kcal/mol)

CC1=NC(OC(C)C)=CC1 → CC1C=CC(OC(C)C)=N1 ([1,5] hydrogen shift)

Reactant (Å):
C 1.196 0.089 -3.738
C 0.580 -0.087 -2.395
N 1.168 0.260 -1.305
C 0.277 -0.068 -0.253
O 0.745 0.216 0.967
C -0.133 -0.070 2.062
C 0.749 -0.174 3.285
C -1.175 1.023 2.201
C -0.880 -0.619 -0.676
C -0.782 -0.685 -2.167
H 1.329 -0.876 -4.228
H 0.555 0.693 -4.380
H 2.163 0.576 -3.641
H -0.615 -1.033 1.869
H 1.292 0.760 3.425
H 0.141 -0.359 4.171
H 1.469 -0.981 3.177
H -1.725 1.165 1.273
H -0.688 1.962 2.464
H -1.883 0.767 2.987
H -1.722 -0.937 -0.088
H -0.829 -1.702 -2.567
H -1.552 -0.104 -2.683

Transition state (Å), 29 kcal/mol above it:
C 1.183 -0.052 -3.742
C 0.502 -0.045 -2.413
N 1.132 0.329 -1.276
C 0.329 -0.036 -0.269
O 0.740 0.249 0.976
C -0.138 -0.114 2.048
C 0.734 -0.218 3.279
C -1.231 0.926 2.209
C -0.866 -0.642 -0.684
C -0.780 -0.667 -2.086
H 1.835 -0.922 -3.811
H 0.462 -0.100 -4.556
H 1.794 0.840 -3.856
H -0.572 -1.092 1.824
H 1.213 0.740 3.475
H 0.130 -0.489 4.145
H 1.507 -0.970 3.138
H -1.805 1.044 1.291
H -0.786 1.887 2.463
H -1.913 0.635 3.007
H -1.711 -0.937 -0.090
H -1.438 -1.136 -2.801
H -0.641 0.592 -2.513

Product (Å), at 0 kcal/mol:
C 1.112 -0.161 -3.529
C 0.178 0.453 -2.495
N 0.898 0.770 -1.268
C 0.299 0.144 -0.323
O 0.771 0.202 0.932
C -0.094 -0.210 2.002
C 0.800 -0.321 3.216
C -1.208 0.798 2.193
C -0.868 -0.645 -0.767
C -0.944 -0.457 -2.091
H 1.539 -1.086 -3.142
H 0.573 -0.382 -4.450
H 1.923 0.528 -3.751
H -0.506 -1.194 1.765
H 1.254 0.645 3.429
H 0.221 -0.636 4.082
H 1.593 -1.044 3.039
H -1.829 0.882 1.302
H -0.782 1.777 2.408
H -1.844 0.503 3.028
H -1.515 -1.250 -0.152
H -1.664 -0.887 -2.771
H -0.228 1.389 -2.894

Changing bonds at start, saddle and product (Å; atoms numbered as listed): C10–H23 1.09, 1.34, 2.14; C2–H23 2.15, 1.31, 1.10


C=CC[C@H](Cl)[C@@]1(N)CS1 → C=CCC(Cl)C(=N)CS

Reactant (Å):
C -0.098 1.366 2.826
C -0.424 0.654 1.748
C -0.348 1.193 0.349
C 0.677 0.441 -0.497
Cl 1.393 1.553 -1.723
C 0.190 -0.795 -1.228
N 1.276 -1.567 -1.719
C -1.007 -1.526 -0.775
S -1.316 -0.569 -2.290
H -0.150 0.940 3.817
H 0.233 2.392 2.740
H -0.742 -0.373 1.881
H -1.315 1.158 -0.157
H -0.046 2.238 0.395
H 1.522 0.139 0.120
H 0.942 -2.359 -2.251
H 1.858 -1.006 -2.329
H -0.986 -2.602 -0.890
H -1.543 -1.176 0.094

Transition state (Å), 24 kcal/mol above it:
C -0.393 1.822 2.604
C -0.636 0.917 1.658
C -0.247 1.096 0.222
C 0.931 0.163 -0.178
Cl 2.275 1.087 -0.918
C 0.449 -0.930 -1.072
N 0.956 -1.128 -2.239
C -0.669 -1.799 -0.637
S -1.900 -1.734 -1.980
H -0.683 1.650 3.630
H 0.096 2.761 2.373
H -1.136 -0.006 1.925
H -1.092 0.899 -0.441
H 0.077 2.121 0.056
H 1.354 -0.297 0.714
H 0.378 -1.728 -2.840
H 1.692 -0.535 -2.595
H -0.279 -2.810 -0.490
H -1.058 -1.445 0.316

Product (Å), at -1 kcal/mol:
C 0.013 2.567 2.231
C -0.184 1.286 1.930
C -0.331 0.766 0.536
C 0.741 -0.260 0.159
Cl 2.336 0.536 0.088
C 0.389 -0.923 -1.158
N 0.861 -0.631 -2.294
C -0.630 -2.032 -1.017
S -1.712 -2.234 -2.449
H 0.106 2.894 3.256
H 0.092 3.319 1.456
H -0.247 0.553 2.728
H -1.305 0.281 0.427
H -0.294 1.582 -0.186
H 0.824 -1.021 0.935
H -0.779 -1.854 -3.332
H 1.580 0.087 -2.213
H -0.077 -2.955 -0.829
H -1.270 -1.860 -0.154

Bond lengths, start to saddle to product (Å; atoms in order): C6–S9 1.86, 2.64, 2.79; N7–H16 1.01, 1.03, 2.29; S9–H16 2.88, 2.44, 1.34


C=C1SN(C)C(C=O)C1=O → C=C1SN(C)C=C1O.[C-]#[O+] (loss of carbon monoxide)

Reactant (Å):
C 0.339 -0.743 -2.667
C 0.374 -0.510 -1.351
S 0.877 -1.556 -0.037
N 0.064 -0.631 1.173
C -1.335 -1.049 1.320
C 0.156 0.757 0.758
C 1.466 1.426 1.164
O 2.322 0.894 1.814
C 0.039 0.828 -0.771
O -0.244 1.820 -1.396
H 0.583 -1.703 -3.094
H 0.069 0.072 -3.326
H -1.921 -0.905 0.405
H -1.782 -0.472 2.127
H -1.356 -2.101 1.588
H -0.653 1.349 1.191
H 1.562 2.463 0.798

Transition state (Å), 38 kcal/mol above it:
C 0.745 -0.556 -2.726
C 0.399 -0.487 -1.435
S 0.453 -1.766 -0.238
N -0.115 -0.779 1.081
C -1.340 -1.311 1.688
C -0.237 0.544 0.620
C 1.388 1.819 0.884
O 2.145 1.731 1.739
C -0.014 0.755 -0.750
O 0.168 1.926 -1.224
H 1.038 -1.479 -3.202
H 0.734 0.356 -3.306
H -2.174 -1.337 0.981
H -1.597 -0.678 2.536
H -1.149 -2.315 2.055
H -0.862 1.203 1.209
H 0.977 2.313 -0.219

Product (Å), at 3 kcal/mol:
C 0.852 -0.686 -2.678
C 0.430 -0.660 -1.405
S 0.192 -2.036 -0.342
N -0.295 -1.083 1.027
C -1.598 -1.497 1.555
C -0.248 0.271 0.645
C 1.818 3.066 1.252
O 2.762 3.053 1.865
C 0.159 0.528 -0.610
O 0.361 1.736 -1.198
H 1.021 -1.612 -3.205
H 1.032 0.247 -3.188
H -2.396 -1.386 0.815
H -1.819 -0.882 2.426
H -1.543 -2.536 1.872
H -0.545 1.002 1.383
H 0.375 2.415 -0.518

Bond lengths, start to saddle to product (Å; atoms in order): C6–C7 1.53, 2.08, 3.53; C7–H17 1.10, 1.28, 2.37; O10–H17 2.91, 1.35, 0.96